Calculated reaction energies (gas phase, no zero-point energy; reactants and products apart; closed-shell steps only; from a machine-learned potential, ±3 kJ/mol)

ClC1[CH-][N+]#CO1
- O=C=N/C=C/Cl: reaction energy -248 kJ/mol
- [C-]#[N+]C(Cl)C=O: reaction energy -121 kJ/mol
- ClC1C=N1.[C-]#[O+]: reaction energy -74 kJ/mol

CC#CNC(N)(O)C(=N)Cl
- CC=C=N.N=C(Cl)C(N)=O: reaction energy -55 kJ/mol
- CC#CNC(=O)C(=N)Cl.N: reaction energy -2 kJ/mol
- CC#CNC(=N)C#N.Cl.O: reaction energy +62 kJ/mol
- CC#CN.N=C(Cl)C(N)=O: reaction energy -10 kJ/mol
- CC#CNC(=N)C(=N)Cl.O: reaction energy +29 kJ/mol

CC[C@]1(C)CC[C@H](C)ON1C
- C=N[C@](C)(CC)CC[C@H](C)O: reaction energy -90 kJ/mol

C#CC(=C)ON(C)C#N
- C#CC(=O)CN=C=NC: reaction energy -184 kJ/mol
- C#Cc1cc(=N)n(C)o1: reaction energy -104 kJ/mol

CC(=S)[C@H]1O[C@H]1N
- C/C(S)=C/OC=N: reaction energy -51 kJ/mol
- CC(=S)C(O)C=N: reaction energy -57 kJ/mol
- C/C([S-])=C\OC=[NH2+]: reaction energy +92 kJ/mol

CCC(C)(C)CC(N)=O
- CCC(C)(C)CC(=N)O: reaction energy +49 kJ/mol
- CCC(C)(C)/C=C(\N)O: reaction energy +108 kJ/mol
- C=C(C)CC.C=C(N)O: reaction energy +191 kJ/mol
- CCC(C)(C)C.N=C=O: reaction energy +64 kJ/mol

CCOC1ON1C
- CCOC(=O)NC: reaction energy -326 kJ/mol
- C=NC(O)OCC: reaction energy -180 kJ/mol

C#CN/C=N/C.O=CC(F)Br
- C/N=C/N=C=C[C@H](O)[C@H](F)Br: reaction energy -120 kJ/mol
- C/N=C/N[C][C@H](C=O)[C@H](F)Br: reaction energy -16 kJ/mol

C=C/C(O)=C/OC(Cl)=C=O
- C=CC(=O)[C@H]1O[C@H](Cl)C1=O: reaction energy -96 kJ/mol
- C=CC(O)(C=O)OC#CCl: reaction energy +71 kJ/mol
- C=CC(=O)[C@H]1O[C@@]1(Cl)C=O: reaction energy -66 kJ/mol

Cn1[c-][n+](C)cc1Br
- Cc1nc(Br)cn1C: reaction energy -146 kJ/mol
- Cc1ncc(Br)n1C: reaction energy -143 kJ/mol
- C/N=C1\C(Br)=CN1C: reaction energy +87 kJ/mol
- [C-]#[N+]C(C)(Br)/C=N/C: reaction energy +26 kJ/mol
- C/N=C1\C=C(Br)N1C: reaction energy +75 kJ/mol
- CC#[N+][CH-]/C(Br)=N/C: reaction energy +89 kJ/mol

C/C(=C/C1COC1)SN=N
- CC(=S)CC1COC1.N#N: reaction energy -242 kJ/mol
- C=C/C=C(/C)SN=N.C=O: reaction energy +32 kJ/mol

CCOC/N=C(\C)Cl
- C=NC(C)Cl.CC=O: reaction energy +32 kJ/mol
- C=NC(=C)Cl.CCO: reaction energy +86 kJ/mol
- C=NC(C)(Cl)OCC: reaction energy +1 kJ/mol
- C/C(Cl)=N\CO.C=C: reaction energy +79 kJ/mol